Calculated reaction path (gas phase, electronic energies; ±1.2 kcal/mol)

CSC1CCS1 → C=CSC.C=S (retro-[2+2] cycloaddition)

Reactant (Å):
C 2.37 0.55 0.59
S 0.88 1.20 -0.18
C 0.06 -0.35 -0.53
C -1.42 -0.11 -0.89
C -1.98 -0.44 0.51
S -0.44 -1.33 0.96
H 2.94 -0.05 -0.11
H 2.97 1.40 0.91
H 2.10 -0.04 1.46
H 0.64 -0.93 -1.23
H -1.75 -0.85 -1.61
H -1.64 0.89 -1.26
H -2.11 0.44 1.13
H -2.86 -1.06 0.54

Transition state (Å), 50 kcal/mol above it:
C 2.27 1.18 0.32
S 0.59 1.47 -0.28
C 0.14 -0.10 -0.76
C -1.22 -0.46 -0.86
C -1.81 -0.93 0.76
S -1.38 -2.53 1.17
H 2.88 0.76 -0.48
H 2.68 2.15 0.60
H 2.26 0.52 1.18
H 0.91 -0.85 -0.78
H -1.43 -1.33 -1.47
H -1.90 0.36 -1.06
H -1.36 -0.14 1.35
H -2.88 -0.77 0.62

Product (Å), at 27 kcal/mol:
C 1.92 0.68 0.56
S 0.59 1.46 -0.39
C 0.06 0.09 -1.33
C -1.14 0.02 -1.92
C -1.52 -0.89 1.69
S -0.47 -1.98 2.25
H 2.65 0.23 -0.12
H 2.41 1.48 1.12
H 1.53 -0.06 1.25
H 0.78 -0.70 -1.45
H -1.39 -0.82 -2.54
H -1.88 0.81 -1.81
H -1.19 0.08 1.30
H -2.58 -1.08 1.67

Changing bonds at start, saddle and product (Å; atoms numbered as listed): C3–S6 1.84, 3.46, 4.17; C4–C5 1.54, 1.79, 3.74